Isomers, calculated energies in kcal/mol (electronic energies, gas phase; best shapes found; machine-learned potential)

isomer,energy
Nc1ccnc(N=O)c1,0.0
N=C1C=C(N=O)N=CC1,31.4 ± 2.1
C=C/N=C(\C#CN)N=O,69.9 ± 2.1
NC1=C=C(N=O)N=CC1,71.4 ± 2.1

isomer,energy
C/C(N)=C1/CC(C)CS1,0.0
CC1=C[C@H]([C@H](C)N)SC1,3.5 ± 0.6
C=C1CS[C@H]([C@H](C)N)C1,7.7 ± 0.6
C=C(C)C/C(S)=C(/C)N,16.9 ± 0.6
C=C(C)CC(=S)C(C)N,20.8 ± 0.6
C=C(C)/C=C(/S)C(C)N,25.2 ± 0.6

isomer,energy
CCC1CC=CO1,0.0
CCC1C=CCO1,3.6 ± 0.3
CC/C=C\CC=O,4.3 ± 0.3

isomer,energy
CC(C)C1CC(=O)C1,0.0
CC(C)C(C)C=C=O,2.8 ± 0.3
C=C(O)/C=C/C(C)C,5.0 ± 0.3
CC(C)C1C=C(O)C1,14.5 ± 0.3

isomer,energy
C=C1CCCC1OC,0.0
C=CC(OC)C(=C)C,15.6 ± 0.3
C=C1C[C@H](C)[C@@H]1OC,19.6 ± 0.3
CO[C@H]1[C@H]2CC[C@@]12C,26.4 ± 0.3

isomer,energy
C1=CSCCC1,0.0
CC1CC=CS1,0.2 ± 0.4
C=CCCC=S,21.7 ± 0.4